Computed reactions and their energies (gas phase, no zero-point energy; relative to the pair in contact; products in contact; machine-learned potential, ±0.7 kcal/mol)

CN(C)C[CH2:1][Br:2].N#[C-:3] → CN(C)C[CH2:1][C:3]#N.[Br-:2] (substitution at carbon): broken C1–Br2; formed C1–C3; energy change -43.2 kcal/mol

CN(C)C[CH2:1][Br:2].[C-]#[N:3] → [Br-:2].[C-]#[N+:3][CH2:1]CN(C)C (substitution at carbon): broken C1–Br2; formed C1–N3; energy change -20.2 kcal/mol

CN(C)[CH2:1][CH2:2][Br:3].N#[C-:4] → CN(C)[CH:1]=[CH2:2].N#[CH:4].[Br-:3] (loss of bromide): broken C1–H5, C2–Br3; formed H5–C4; energy change -26.9 kcal/mol

C[N:3](C[CH2:1][Br:2])[CH3:4].N#[C-:5] → C[N:3]1C[CH2:1]1.N#[C:5][CH3:4].[Br-:2] (loss of bromide): broken C1–Br2, N3–C4; formed C1–N3, C4–C5; energy change -18.2 kcal/mol

---

C#CCC[CH2:1][Br:2].[O-]P(O)(O)=[O:3] → C#CCC[CH2:1][O:3]P(=O)(O)O.[Br-:2] (substitution at carbon): broken C1–Br2; formed C1–O3; energy change -0.1 kcal/mol

C#[C:2][CH2:1]CCBr.[O-]P(O)(=[O:3])[OH:4] → C#[CH:2].O=P(O)([O:3][CH2:1]CCBr)[O-:4] (exchange): broken C1–C2, O4–H5; formed C1–O3, C2–H5; energy change 14.9 kcal/mol

---

C[O+:4]=[CH2:3].FC(F)(F)C[CH2:1][Br:2] → C[O+:4]([CH2:1]CC(F)(F)F)[CH2:3][Br:2] (two become one): broken C1–Br2; formed C1–O4, Br2–C3; energy change 0.8 kcal/mol

C=[O+:3][CH3:4].F[C:1](F)(CCBr)[F:2] → C=[O:3].F[C+:1](F)CCBr.[F:2][CH3:4] (loss of fluoromethane): broken C1–F2, O3–C4; formed F2–C4; energy change 35.9 kcal/mol

---

C[S-:3].FC(F)C[CH2:1][Br:2] → C[S:3][CH2:1]CC(F)F.[Br-:2] (substitution at carbon): broken C1–Br2; formed C1–S3; energy change -33.0 kcal/mol

C[S-:4].FC(F)[CH2:1][CH2:2][Br:3] → C[SH:4].FC(F)[CH:1]=[CH2:2].[Br-:3] (loss of bromide): broken C1–H5, C2–Br3; formed H5–S4; energy change -18.7 kcal/mol

C[S-:3].F[CH:1](CCBr)[F:2] → C[S:3][CH:1](F)CCBr.[F-:2] (substitution at carbon): broken C1–F2; formed C1–S3; energy change -6.2 kcal/mol

---

COC(=O)[CH:1](C)[Br:2].N#C[CH2-:3] → COC(=O)[CH:1](C)[CH2:3]C#N.[Br-:2] (substitution at carbon): broken C1–Br2; formed C1–C3; energy change -62.5 kcal/mol

COC(=O)[CH:1](C)Br.N#C[CH2-:2] → CO/C([O-])=[C:1](\C)Br.N#C[CH3:2] (hydrogen transfer between molecules): broken C1–H3; formed H3–C2; energy change -10.6 kcal/mol

COC(=O)[CH:2]([CH3:1])[Br:3].N#C[CH2-:4] → COC(=O)[CH:2]=[CH2:1].N#C[CH3:4].[Br-:3] (loss of bromide): broken C1–H5, C2–Br3; formed H5–C4; energy change -39.8 kcal/mol

---

C[CH2:1][Br:2].[N-]=[N+]=[N-:3] → C[CH2:1][N:3]=[N+]=[N-].[Br-:2] (substitution at carbon): broken C1–Br2; formed C1–N3; energy change -17.7 kcal/mol

[CH3:1][CH2:2][Br:3].[N-]=[N+]=[N-:4] → [Br-:3].[CH2:1]=[CH2:2].[N-]=[N+]=[NH:4] (loss of bromide): broken C1–H5, C2–Br3; formed H5–N4; energy change -7.5 kcal/mol

---

Fc1c[cH:2]c(CCBr)c[cH:1]1.[CH2:3]=[NH2+:4] → FC1=C[C@@H:2]2C(CCBr)=C[C@H:1]1[CH2:3][NH2+:4]2 ([4+2] cycloaddition): formed C1–C3, C2–N4; energy change 8.7 kcal/mol

Fc1ccc(C[CH2:1]Br)cc1.[CH2:2]=[NH2+:3] → Fc1ccc(C[CH:1](Br)[CH2:2][NH3+:3])cc1 (addition): broken C1–H4; formed C1–C2, H4–N3; energy change -13.4 kcal/mol

---

N#CCC[CH2:1][Br:2].N#[C-:3] → N#CCC[CH2:1][C:3]#N.[Br-:2] (substitution at carbon): broken C1–Br2; formed C1–C3; energy change -42.2 kcal/mol

N#CCC[CH2:1][Br:2].[C-]#[N:3] → [Br-:2].[C-]#[N+:3][CH2:1]CCC#N (substitution at carbon): broken C1–Br2; formed C1–N3; energy change -19.6 kcal/mol

N#CC[CH2:1][CH2:2][Br:3].N#[C-:4] → N#CC[CH:1]=[CH2:2].N#[CH:4].[Br-:3] (loss of bromide): broken C1–H5, C2–Br3; formed H5–C4; energy change -10.8 kcal/mol

N#C[CH2:1]CCBr.N#[C-:2] → N#C[CH-:1]CCBr.N#[CH:2] (hydrogen transfer between molecules): broken C1–H3; formed H3–C2; energy change 23.7 kcal/mol